Calculated barriers for different R in [R]CN=C=O with formonitrile oxide ([3+2] cycloaddition) (electronic energies, gas phase; relative to separate molecules; lowest routes found; from a machine-learned potential)

R = methylsulfinyl: C#[N+][O-].CS(=O)CN=C=O → CS(=O)C/N=c1/ocno1

barrier, kcal/mol
C#[N+][O-].O=C=NCC(=O)O → O=C(O)C/N=c1/ocno1: 29.4 ± 0.7
C#[N+][O-].N#CCCN=C=O → N#CCC/N=c1/ocno1: 26.2 ± 0.7
C#[N+][O-].CCN=C=O → CC/N=c1/ocno1: 28.0 ± 0.6
C#[N+][O-].O=C=NCCc1ccccc1 → c1ccc(CC/N=c2/ocno2)cc1: 30.3 ± 1.0
C#[N+][O-].CS(=O)CN=C=O → CS(=O)C/N=c1/ocno1: 27.6 ± 0.7
C#[N+][O-].O=C=NCCF → FCC/N=c1/ocno1: 28.4 ± 0.6
C#[N+][O-].O=C=NCC(F)(F)F → FC(F)(F)C/N=c1/ocno1: 26.7 ± 0.8
C#CCCN=C=O.C#[N+][O-] → C#CCC/N=c1/ocno1: 29.3 ± 0.7
C#[N+][O-].CC(C)CN=C=O → CC(C)C/N=c1/ocno1: 28.1 ± 0.7
C#[N+][O-].O=C=NCC=O → O=CC/N=c1/ocno1: 28.6 ± 0.6
C#[N+][O-].COCN=C=O → COC/N=c1/ocno1: 30.6 ± 0.6
C#[N+][O-].CN=C=O → C/N=c1/ocno1: 28.1 ± 0.5
C#[N+][O-].O=C=NCc1ccco1 → c1coc(C/N=c2/ocno2)c1: 27.8 ± 0.8
C#[N+][O-].COc1ccc(CN=C=O)cc1 → COc1ccc(C/N=c2/ocno2)cc1: 28.4 ± 1.1
C#[N+][O-].CN(C)CN=C=O → CN(C)C/N=c1/ocno1: 30.9 ± 0.7